Calculated barriers for different R in [R]C=CC=O with fluoride (addition) (gas phase, no zero-point energy; relative to the pair in contact; lowest routes found)

R = 4-chlorophenyl: O=C/C=C/c1ccc(Cl)cc1.[F-] → [O-]C(F)/C=C/c1ccc(Cl)cc1

barrier, kcal/mol
C=CC=O.[F-] → C=CC([O-])F: 8.1 ± 0.3
C=C(C)/C=C/C=O.[F-] → C=C(C)/C=C/C([O-])F: 9.3 ± 0.6
CC/C=C/C=O.[F-] → CC/C=C/C([O-])F: 10.1 ± 0.5
O=C/C=C/c1ccccc1.[F-] → [O-]C(F)/C=C/c1ccccc1: 11.6 ± 0.8
O=C/C=C/c1cccs1.[F-] → [O-]C(F)/C=C/c1cccs1: 12.1 ± 0.7
O=C/C=C/c1ccc(Cl)cc1.[F-] → [O-]C(F)/C=C/c1ccc(Cl)cc1: 12.5 ± 0.8